Calculated reaction path (electronic energies, gas phase; ±5 kJ/mol)

C1CC1CC1CO1 → O=CCCC1CC1

Start (Å)
C 0.118 -0.787 2.204
C 0.676 0.563 1.834
C -0.358 -0.093 0.963
C 0.054 -0.615 -0.388
C 0.075 0.473 -1.419
C -0.339 0.238 -2.800
O -1.208 0.910 -1.882
H 0.761 -1.645 2.077
H -0.552 -0.841 3.048
H 1.690 0.597 1.461
H 0.381 1.413 2.428
H -1.350 0.333 0.997
H 1.050 -1.061 -0.317
H -0.632 -1.397 -0.721
H 0.763 1.291 -1.230
H -0.662 -0.755 -3.087
H 0.051 0.860 -3.594

Saddle point (Å), 253 kJ/mol above the start
C 0.122 -0.504 2.235
C 0.767 0.731 1.663
C -0.248 -0.030 0.862
C 0.211 -0.829 -0.344
C 0.402 0.004 -1.553
C -0.717 0.241 -2.496
O -1.889 0.119 -1.857
H 0.728 -1.395 2.308
H -0.599 -0.379 3.027
H 1.801 0.655 1.358
H 0.485 1.689 2.073
H -1.221 0.424 0.736
H 1.169 -1.295 -0.094
H -0.532 -1.601 -0.559
H 1.248 0.686 -1.562
H -0.602 -0.338 -3.431
H -0.608 1.307 -2.790

Product (Å), -93 kJ/mol from the start
C 0.137 -0.601 2.130
C 0.840 0.600 1.555
C -0.266 -0.068 0.788
C 0.080 -0.848 -0.452
C 0.270 0.042 -1.670
C -0.997 0.674 -2.176
O -2.097 0.455 -1.732
H 0.683 -1.534 2.150
H -0.531 -0.447 2.963
H 1.851 0.459 1.196
H 0.649 1.563 2.003
H -1.207 0.459 0.749
H 1.003 -1.404 -0.274
H -0.703 -1.579 -0.659
H 0.979 0.850 -1.462
H 0.696 -0.512 -2.513
H -0.869 1.374 -3.021

Bond lengths, start to saddle to product (Å; atoms in order): C5–O7 1.43, 2.31, 2.40; C6–H16 1.08, 1.11, 2.09; C5–H16 2.20, 2.16, 1.10